Easiest reactions found, calculated (electronic energies, gas phase; reactants and products apart; closed-shell steps only; from a machine-learned potential)

reaction, barrier, reaction energy (kJ/mol)
C=CCC1CS1.COCC(C)Cl>>C[C@@H](Cl)COCCCC[C@H]1CS1,265 ± 9,-107 ± 4
BC1(CC)NC(ON)=C=CO1>>BC1(CC)NC(=O)C(N)=CO1,113 ± 9,-404 ± 3
C=C1C(=N)C1S.N=C=C=CF>>N#C/C(=C\F)C[C@@H]1C(=N)[C@@H]1S,59 ± 3,-308 ± 3
C=C1C(=N)C1S.N=C=C=CF>>[NH+]#C/C(=C\F)CC1=C([NH-])C1S,76 ± 3,20 ± 9
C=C1C(=N)C1S.N=C=C=CF>>C[C@@]1(C(=N)C#CF)C(=N)[C@H]1S,133 ± 3,-117 ± 3
C/C(=C/CF)C(C)(S)S>>CC(=S)/C(C)=C\CF.S,191 ± 3,40 ± 3
C/C(=C/CF)C(C)(S)S>>C/C=C/CF.CC(=S)S,317 ± 3,38 ± 3
C=NO[Si@@H](C)[C@H](C)Br>>Br.C=C[SiH](C)ON=C,243 ± 2,97 ± 2
C=NO[Si@@H](C)[C@H](C)Br>>C#N.C[C@H](Br)[Si@H](C)O,245 ± 2,-128 ± 2
C=NO[Si@@H](C)[C@H](C)Br>>C[C@H](Br)[Si@]1(C)ON1C,252 ± 2,30 ± 2
C=NO[Si@@H](C)[C@H](C)Br>>C=N[Si@@H](C)O[C@H](C)Br,265 ± 9,-164 ± 2
C=NO[Si@@H](C)[C@H](C)Br>>C=N[Si@@H](OC)[C@H](C)Br,287 ± 9,-126 ± 2
C=NO[Si@@H](C)[C@H](C)Br>>C[C@H](Br)[Si@H](C)OC=N,342 ± 2,-169 ± 2
C[C@@]1(Cl)C[C@H]1C(F)F>>C=C(C)C(Cl)C(F)F,249 ± 9,-25 ± 2
C[C@@]1(Cl)C[C@H]1C(F)F>>C=C1CC1C(F)F.Cl,280 ± 2,119 ± 2
C[C@@]1(Cl)C[C@H]1C(F)F>>CC1=CC1C(F)F.Cl,299 ± 2,158 ± 2
C[C@@]1(Cl)C[C@H]1C(F)F>>CC1=C(C(F)F)C1.Cl,302 ± 2,175 ± 2
C[C@@]1(Cl)C[C@H]1C(F)F>>C=C(Cl)C(C)C(F)F,317 ± 9,-32 ± 2
C[C@@]1(Cl)C[C@H]1C(F)F>>CC1(Cl)C/C1=C\F.F,317 ± 2,132 ± 2
C[C@@]1(Cl)C[C@H]1C(F)F>>CC(F)(Cl)C/C=C\F,318 ± 2,-17 ± 2
N=C1SC(=O)C(CCl)S1>>N=C(S)SC(=C=O)CCl,238 ± 3,115 ± 3
N=C1SC(=O)C(CCl)S1>>N#CSC(CCl)C(=O)S,255 ± 3,54 ± 3
N=C1SC(=O)C(CCl)S1>>N#CSC(CCl)C(O)=S,268 ± 3,55 ± 3
N=C1SC(=O)C(CCl)S1>>NC(=S)SC(=O)/C=C\Cl,280 ± 3,37 ± 3
N=C1SC(=O)C(CCl)S1>>N=c1sc(O)c(CCl)s1,310 ± 3,58 ± 3
COC(F)N=N>>CN=N.O=CF,278 ± 2,-13 ± 2
COC(F)N=N>>CO/C(F)=[NH+]\[NH-],280 ± 2,124 ± 2
COC(F)N=N>>CO/C(F)=N\N,303 ± 2,-27 ± 2
COC(F)N=N>>CF.N=NC=O,321 ± 2,55 ± 2
COC(F)N=N>>CON/N=C/F,332 ± 2,127 ± 2